Calculated relative energies of isomers, kcal/mol (gas phase, electronic energies; best shapes found; ±0.6 kcal/mol)

CC(=O)[C@H]1N=CO[C@@H]1C  0.0
CC(=O)[C@H]1N=CO[C@H]1C  2.0
CC(=O)C1CCOC=N1  3.3
C=C[C@H]1N=CO[C@@]1(C)O  9.3
C=CC(/N=C\O)C(C)=O  15.1
CC(=O)[C@H]1[C@H](C)N1C=O  17.9
C=C/C(=N/C=O)C(C)O  20.0